Calculated reaction energies (gas phase, no zero-point energy; products apart; closed-shell steps only; from a machine-learned potential, ±0.6 kcal/mol)

# O=c1ccc(=O)so1

| product | reaction energy (kcal/mol) | kind |
|---|---|---|
| O=C1C=C=C(O)SO1 | 48.5 | [1,3] hydrogen shift |
| O=C1C=C=C(O)OS1 | 53.1 | [1,3] hydrogen shift |


# CC(C)(Cl)C#CO

| product | reaction energy (kcal/mol) | kind |
|---|---|---|
| CC(C)=C=C=O.Cl | -2.7 | loss of hydrogen chloride |
| C=C(C)C#CO.Cl | 16.2 | loss of hydrogen chloride |
| CC(C)(Cl)C=C=O | -32.0 |  |
| CC(C#CO)CCl | 1.2 |  |


# CC(C)[C@]1(C)C[C@@H](F)C[C@H]1C

| product | reaction energy (kcal/mol) | kind |
|---|---|---|
| CC(C)[C@]1(C)C=CC[C@H]1C.F | 13.2 | loss of hydrogen fluoride |
| CC1=C[C@@H](F)C[C@H]1C.CCC | 17.6 |  |


# C/[B-]([C]N)=C/C#[O+]

| product | reaction energy (kcal/mol) | kind |
|---|---|---|
| CB(C#[NH+])/C=C/[O-] | -5.8 | [1,5] hydrogen shift |
| C[B-]1(C#[NH+])CC1=O | 8.1 |  |


# CCN(C(=N)P)C(N)=O

| product | reaction energy (kcal/mol) | kind |
|---|---|---|
| CCN1C(=N)PC1(N)O | 23.1 |  |
| CCN1C(=O)NC1(N)P | 16.3 |  |
| CCNC(=N)P.N=C=O | 21.2 | loss of isocyanic acid |
| CCN(C(=N)O)C(=N)P | 22.0 | [1,3] hydrogen shift |
| CCN(C(N)=O)C(N)=P | 0.9 | [1,3] hydrogen shift |
| CCN1C(=N)POC1N | 4.0 |  |
| C=C.N=C(P)NC(N)=O | 27.2 | loss of ethylene |


# C=CC(C)N=C=NC

| product | reaction energy (kcal/mol) | kind |
|---|---|---|
| C/C=C/CN(C)C#N | -6.6 | [3,3] sigmatropic shift |
| C/C=C\CN(C)C#N | -5.1 | [3,3] sigmatropic shift |
| C=CC=C.CNC#N | 12.0 | loss of butadiene |
| C/N=C1\C[C@H]2[C@H](C)N12 | 17.1 |  |
| C/N=C1\CCC(C)=N1 | -25.1 |  |
| C=C/C(C)=N\[C]NC | 18.6 | [1,4] hydrogen shift |
| C#C.C/C=N/C=N/C | 39.5 | loss of acetylene |


# CN1CN=C(O)C1

| product | reaction energy (kcal/mol) | kind |
|---|---|---|
| CN1CNC(=O)C1 | -10.2 | [1,3] hydrogen shift |
| C=NC(O)/C=N/C | 17.9 |  |
| C[NH+]1[CH-]C(O)=NC1 | 36.7 | [1,2] hydrogen shift |
| C=NCC(O)N=C | 21.0 |  |
| CN(C)CN=C=O | -2.1 |  |


# C[C@H]1O[C@@]2(C)O[C@]1(C)[C@@H]2C

| product | reaction energy (kcal/mol) | kind |
|---|---|---|
| C/C=C(\C)OC(C)C(C)=O | -4.5 |  |
| C/C=C(\C)C(C)OC(C)=O | -21.0 |  |
| C=C1O[C@@](C)([C@@H](C)O)[C@@H]1C | 4.7 |  |
| C=C[C@]1(C)O[C@](C)(O)[C@H]1C | 1.2 |  |